Lowest calculated barriers found (electronic energies, gas phase; reactants and products apart; closed-shell steps only)

Reactant: C=C(C)C(N)=O
Product: C=C(C)C(=N)O
Barrier: 45 ± 1 kcal/mol
Reaction energy: 10 ± 1 kcal/mol

Reactant: C=C(C)C(N)=O
Product: CC1=C(N)OC1
Barrier: 62 ± 1 kcal/mol
Reaction energy: 40 ± 1 kcal/mol

Reactant: C=C(C)C(N)=O
Product: CC(=C=O)CN
Barrier: 66 ± 1 kcal/mol
Reaction energy: 25 ± 1 kcal/mol

Reactant: C=C(C)C(N)=O
Product: C=C1CC1(N)O
Barrier: 70 ± 1 kcal/mol
Reaction energy: 50 ± 1 kcal/mol

Reactant: C=C(C)C(N)=O
Product: CC1(C)NC1=O
Barrier: 70 ± 1 kcal/mol
Reaction energy: 31 ± 1 kcal/mol

Reactant: C=C(C)C(N)=O
Product: C=CC.N=C=O
Barrier: 80 ± 1 kcal/mol
Reaction energy: 18 ± 1 kcal/mol

* * *

Reactant: C=C(C)C(C)=O.C=CC(=C)C
Product: C=CC(=C)CC(C)(O)C(=C)C
Barrier: 36 ± 1 kcal/mol
Reaction energy: -6 ± 1 kcal/mol

Reactant: C=C(C)C(C)=O.C=CC(=C)C
Product: C=C=C(C)CC(C)(O)C(=C)C
Barrier: 48 ± 1 kcal/mol
Reaction energy: 7 ± 1 kcal/mol

* * *

Reactant: NC1=NCSC1.O=c1occ(CF)o1
Product: N[C@]1([C@]2(CF)COC(=O)O2)CSC=N1
Barrier: 35 ± 1 kcal/mol
Reaction energy: -23 ± 1 kcal/mol

Reactant: NC1=NCSC1.O=c1occ(CF)o1
Product: N[C@]1([C@@]2(CF)COC(=O)O2)CSC=N1
Barrier: 39 ± 1 kcal/mol
Reaction energy: -23 ± 1 kcal/mol

Reactant: NC1=NCSC1.O=c1occ(CF)o1
Product: OC1(NC2=NCSC2)OC=C(CF)O1
Barrier: 48 ± 1 kcal/mol
Reaction energy: 1 ± 1 kcal/mol

Reactant: NC1=NCSC1.O=c1occ(CF)o1
Product: O=C1O[C@H](CF)[C@@H](NC2=NCSC2)O1
Barrier: 59 ± 1 kcal/mol
Reaction energy: -24 ± 1 kcal/mol

* * *

Reactant: CC(=O)/C(C)=C\C(C)(C)C
Product: C/C(O)=C(\C)C1CC1(C)C
Barrier: 59 ± 1 kcal/mol
Reaction energy: 12 ± 1 kcal/mol

Reactant: CC(=O)/C(C)=C\C(C)(C)C
Product: C=C(O)/C(C)=C\C(C)(C)C
Barrier: 69 ± 1 kcal/mol
Reaction energy: 11 ± 1 kcal/mol

Reactant: CC(=O)/C(C)=C\C(C)(C)C
Product: CO/C(C)=C(/C)C=C(C)C
Barrier: 75 ± 1 kcal/mol
Reaction energy: 20 ± 1 kcal/mol

Reactant: CC(=O)/C(C)=C\C(C)(C)C
Product: C=C(CC(C)(C)C)C(C)=O
Barrier: 80 ± 1 kcal/mol
Reaction energy: -5 ± 1 kcal/mol

* * *

Reactant: C=C/C=C\c1ccco1.C=[O+][O-]
Product: C(=C/C1COOC1)/c1ccco1
Barrier: -2 ± 1 kcal/mol
Reaction energy: -62 ± 1 kcal/mol

Reactant: C=C/C=C\c1ccco1.C=[O+][O-]
Product: C=C[C@H]1COO[C@H]1c1ccco1
Barrier: -1 ± 1 kcal/mol
Reaction energy: -58 ± 1 kcal/mol

Reactant: C=C/C=C\c1ccco1.C=[O+][O-]
Product: C=C[C@H]1OOC[C@H]1c1ccco1
Barrier: 2 ± 1 kcal/mol
Reaction energy: -59 ± 1 kcal/mol

Reactant: C=C/C=C\c1ccco1.C=[O+][O-]
Product: C=C/C=C\[C@]12OC=C[C@H]1COO2
Barrier: 3 ± 1 kcal/mol
Reaction energy: -51 ± 1 kcal/mol

Reactant: C=C/C=C\c1ccco1.C=[O+][O-]
Product: C=C/C=C\[C@]12COO[C@H]1C=CO2
Barrier: 8 ± 1 kcal/mol
Reaction energy: -47 ± 1 kcal/mol

* * *

Reactant: C=C(C)c1ccc(C(F)(F)F)cc1
Product: CC1=C2C=CC(C(F)(F)F)=CC2C1
Barrier: 59 ± 1 kcal/mol
Reaction energy: 40 ± 1 kcal/mol

* * *

Reactant: C#CC/C=C/C
Product: C=CC1CC1=C
Barrier: 56 ± 1 kcal/mol
Reaction energy: 5 ± 1 kcal/mol

Reactant: C#CC/C=C/C
Product: CC1C=CC=C1
Barrier: 68 ± 1 kcal/mol
Reaction energy: -33 ± 1 kcal/mol

Reactant: C#CC/C=C/C
Product: C#CC.C=C=C
Barrier: 70 ± 1 kcal/mol
Reaction energy: 35 ± 1 kcal/mol

Reactant: C#CC/C=C/C
Product: C=C1CC=C1C
Barrier: 92 ± 2 kcal/mol
Reaction energy: -9 ± 1 kcal/mol

* * *

Reactant: C/C=C/CF.C=C/C=C/OC
Product: CO[C@H]1C=CC[C@@H](CF)[C@@H]1C
Barrier: 23 ± 1 kcal/mol
Reaction energy: -39 ± 1 kcal/mol

Reactant: C/C=C/CF.C=C/C=C/OC
Product: C=C[C@H](CF)[C@H](C)/C=C/OC
Barrier: 39 ± 1 kcal/mol
Reaction energy: -17 ± 1 kcal/mol

Reactant: C/C=C/CF.C=C/C=C/OC
Product: C=C[C@@H](CF)[C@H](C=C)COC
Barrier: 47 ± 1 kcal/mol
Reaction energy: -13 ± 1 kcal/mol